Isomers by computed energy, kcal/mol (gas phase, electronic energies; best shapes found; machine-learned potential)

CCC(=S)SC=O  0.0
S=C1CCOCS1  3.1 ± 0.5
S[C@]12CCO[C@H]1S2  6.1 ± 0.5
C=CC(=S)SCO  7.2 ± 0.5
SC1=CCOCS1  8.4 ± 0.5
S=CCCOC=S  14.2 ± 0.5
S=C=CCOCS  29.8 ± 0.5
C1OSC2(CC2)S1  30.8 ± 0.5

N#CC1(/C=N/O)CO1  0.0
CO/C(C#N)=C/N=O  6.0 ± 0.6
COC(=C=NO)C#N  13.5 ± 0.6
N=C1CO/C1=C/N=O  16.7 ± 0.6

C[C@H](N)[C@@](O)(S)C=O  0.0
C[C@H](N)[C@@]1(O)S[C@@H]1O  4.8 ± 0.6
C[C@@H]1N[C@@H](O)[C@]1(O)S  12.2 ± 0.6

CPC(C)(C)SSP  0.0
CPSC(C)(S)CP  6.4 ± 0.6
CPC(C)(CP)SS  11.5 ± 0.6

C#CC1=C(C/C=N/S)SS1  0.0
C#CC(=S)C1=CCN(S)S1  8.8 ± 0.7
C#CC(=S)C(=S)C/C=N/S  11.6 ± 0.7
C=C=C1SC12C=CN(S)S2  16.0 ± 0.7
C#CC(=S)C1=[S+]N([S-])CC1  18.0 ± 2.1

FP(S)C1CC(F)(F)C[SiH2]1  0.0
C=C(F)CC(F)P(S)[SiH2]F  10.9 ± 0.7
FC1CC(F)(F)CP1[SiH2]S  21.8 ± 0.7
FC1CC(F)(F)C[SiH2]P1S  23.8 ± 0.7

C/C=[O+]/CF  0.0
C=[O+]C(C)F  7.3 ± 0.3
C=[O+]CCF  13.9 ± 0.3
COC[CH+]F  44.7 ± 0.3

CC[C@H]1CC[C@H](O)C[C@H]1C  0.0
CC[C@H]1CO[C@@H](C)C[C@H]1C  6.6 ± 0.4
C=C(CC)[C@H](C)C[C@H](C)O  19.1 ± 0.4

CO/C(=N/N)C(C)F  0.0
CO[C@H](N=N)[C@@H](C)F  11.8 ± 0.6
CO/C(=[NH+]/[NH-])C(C)F  34.2 ± 0.6

C=C(C=S)C1=C(NCC)S1  0.0
C=C1C2=C(S2)N(CC)C1S  24.4 ± 0.7
CC[N+]1=C2SC2=C(C)C1[S-]  30.2 ± 0.8